Isomers, calculated energies in kcal/mol (electronic energies, gas phase; best shapes found; ±0.6 kcal/mol)

isomer,energy
CC(C=C=N)C(C)(C)C,0.0
CC(=C=CN)C(C)(C)C,7.2
CC(C#CN)C(C)(C)C,10.6